Calculated relative energies of isomers, eV (gas phase, no zero-point energy; best shapes found; ±0.03 eV)

O=C1NCC2=CCC1O2 < O=C1NC[C@]23CC[C@]12O3 < NCC1=CCC(=C=O)O1 < OC1=NC[C@]23CC[C@]12O3 < OC1=C2CC=C(CN1)O2
0.00, 0.33, 0.52, 0.90, 2.19

CC#CC(=O)/C=C/CO < C/C=C1\C(=O)C1/C=C/O < C[C@H]1OCC=C2C(=O)[C@H]21
0.00, 0.75, 0.81

NC/C(O)=C\C=C(/O)C=O < NC/C(=C\C=C\O)OC=O ≈ NCC(=O)/C=C/C(O)C=O < NCC(=O)C[C@H]1O[C@@H]1C=O < NCC(O)=C=CC(O)C=O
0.00, 0.12, 0.12, 0.70, 1.17

OC1(CCl)CC=CO1 < Cl[C@]12CC[C@H](OC1)O2 < OCC1(Cl)CC=CO1 < O=CCC/C(Cl)=C/O < OC[C@H]1OC=C[C@H]1Cl < Cl[C@]12CO[C@H](CO1)C2 < O=CC/C=C(/Cl)CO
0.00, 0.05, 0.21, 0.25, 0.38, 0.40, 0.55